Calculated start, saddle point and product (electronic energies, gas phase; machine-learned potential, ±0.6 kcal/mol)

C=C1CS[C@H](C)[C@@H](C)S1 → C=C(C)SC(C)C(C)=S

Start (Å)
C 0.9 3.2 -0.3
C 0.7 1.9 -0.7
C 1.7 0.9 -1.0
S 1.9 -0.4 0.2
C 0.2 -0.7 0.8
C 0.2 -2.1 1.3
C -0.8 -0.5 -0.4
C -2.2 -1.0 -0.1
S -1.0 1.3 -0.7
H 1.9 3.5 -0.4
H 0.1 3.8 -0.0
H 1.5 0.4 -2.0
H 2.7 1.4 -1.1
H -0.0 0.0 1.6
H 0.3 -2.8 0.5
H 1.0 -2.2 2.0
H -0.8 -2.3 1.9
H -0.4 -1.0 -1.3
H -2.2 -2.1 0.0
H -2.9 -0.7 -0.8
H -2.6 -0.6 0.9

Saddle point (Å), 46.3 kcal/mol above the start
C 0.5 1.9 0.4
C 0.6 1.7 -1.0
C 1.9 1.1 -1.4
S 1.9 -0.8 -0.6
C 0.3 -0.8 0.2
C 0.3 -1.4 1.6
C -0.8 -0.7 -0.7
C -2.2 -0.8 0.0
S -0.8 1.0 -1.7
H 1.4 2.2 1.0
H -0.4 2.3 0.7
H 1.9 0.9 -2.5
H 2.8 1.5 -1.0
H 0.4 0.7 0.7
H 0.2 -2.5 1.5
H 1.2 -1.2 2.1
H -0.6 -1.0 2.2
H -0.7 -1.3 -1.5
H -2.3 -1.7 0.5
H -3.0 -0.6 -0.7
H -2.3 -0.0 0.8

Product (Å), 11.5 kcal/mol from the start
C 0.5 3.1 0.5
C 0.6 1.8 -0.2
C 1.7 1.4 -0.8
S 1.8 -2.2 -0.3
C 0.4 -1.6 0.2
C -0.1 -1.9 1.6
C -0.5 -0.8 -0.7
C -1.9 -1.5 -0.9
S -0.9 0.9 0.0
H 1.4 3.7 0.2
H -0.4 3.6 0.2
H 1.8 0.4 -1.3
H 2.6 2.0 -0.9
H 0.5 3.0 1.6
H -0.9 -2.7 1.5
H 0.7 -2.3 2.2
H -0.6 -1.0 2.0
H -0.0 -0.6 -1.6
H -1.7 -2.5 -1.3
H -2.5 -0.9 -1.6
H -2.4 -1.5 0.1

Changing bonds at start, saddle and product (Å; atoms numbered as listed): C3–S4 1.82, 2.02, 3.63; C5–H14 1.09, 1.52, 4.83; C1–H14 3.78, 1.24, 1.09


C=C/C(C=N)=C/[SiH2]O → C=CC1=CN[SiH](O)C1

Start (Å)
C 2.5 0.8 1.3
C 1.2 0.9 1.5
C 0.1 0.3 0.7
C -1.1 -0.1 1.3
N -2.0 -0.6 0.6
C 0.3 0.1 -0.7
Si -1.1 -0.6 -1.8
O -0.4 -0.6 -3.3
H 2.9 0.2 0.5
H 3.2 1.2 2.0
H 0.9 1.4 2.4
H -1.2 0.1 2.4
H -2.9 -0.8 1.1
H 1.2 0.4 -1.1
H -1.4 -2.1 -1.4
H -2.3 0.2 -1.9
H 0.1 -1.4 -3.5

Saddle point (Å), 20.2 kcal/mol above the start
C 2.6 -0.2 1.5
C 1.4 0.3 1.6
C 0.3 0.2 0.6
C -1.0 0.5 1.0
N -2.0 0.1 0.1
C 0.4 -0.1 -0.8
Si -1.3 -0.5 -1.5
O -1.2 0.4 -2.9
H 2.8 -0.9 0.6
H 3.3 -0.1 2.2
H 1.2 0.9 2.4
H -1.3 0.8 1.9
H -2.9 0.3 0.3
H 1.3 -0.5 -1.2
H -0.6 -1.8 -0.9
H -2.5 -1.2 -2.0
H -0.5 1.0 -2.9

Product (Å), -42.1 kcal/mol from the start
C 2.5 -0.4 1.4
C 1.3 0.1 1.6
C 0.2 0.0 0.6
C -1.0 0.5 0.9
N -2.0 0.4 -0.1
C 0.3 -0.7 -0.7
Si -1.4 -0.4 -1.5
O -1.3 0.6 -2.8
H 2.8 -0.9 0.5
H 3.3 -0.2 2.1
H 1.1 0.7 2.5
H -1.3 1.1 1.8
H -2.9 0.8 0.1
H 1.1 -0.3 -1.3
H 0.5 -1.8 -0.5
H -2.1 -1.5 -2.0
H -0.9 1.4 -2.7

Changing bonds at start, saddle and product (Å; atoms numbered as listed): Si7–H15 1.48, 1.60, 2.50; N5–Si7 2.52, 1.82, 1.73; C6–H15 2.80, 1.90, 1.09